Computed reactions, easiest found (gas phase, electronic energies; reactants and products apart; machine-learned potential)

product, barrier, reaction energy (kJ/mol)

CCOC(C)(Cl)C(C)(C)NC
C=C(OCC)C(C)(C)NC.Cl	133 ± 3	+73 ± 3
CCCl.CNC(C)(C)C(C)=O	277 ± 3	+9 ± 3
C=C.CNC(C)(C)C(C)(O)Cl	281 ± 3	+73 ± 3

CC1=C(CS)N1
C/C([NH-])=C1/C[SH+]1	73 ± 2	0 ± 2
C=C1N=C1C.S	160 ± 3	-20 ± 2

CC1=C2CC1NO2
C[C@]12N[C@H]1CC2=O	5 ± 9	-525 ± 9

CCC#CO.N=C(Cl)C=O
CCC(=C=O)C(O)C(=N)Cl	9 ± 3	-206 ± 3
CCC(=C=O)C(N)(Cl)C=O	11 ± 3	-196 ± 3
CC/C(=C\O)C(=O)C(=N)Cl	183 ± 3	-232 ± 3

O=N/C(F)=C1\CS1
FC1=NOCC1=S	45 ± 2	-145 ± 2

COCC(S)C(=C=O)CN
COC[C@H]1SC(=O)[C@H]1CN	187 ± 3	-84 ± 3
COC[C@H]1SC(=O)[C@@H]1CN	188 ± 3	-90 ± 3
COC[C@H]([S-])[C@H](C#[O+])CN	193 ± 3	+115 ± 9
C=N.COCC(S)C#CO	221 ± 3	+229 ± 3
COCC=S.NCC#CO	240 ± 3	+234 ± 3
NC[C@H]1C(=O)COC[C@H]1S	254 ± 3	-103 ± 3
C=N.COCC(S)C=C=O	258 ± 3	+92 ± 3
COC[C@H](S)[C@H]1CNC1=O	268 ± 3	-79 ± 3